Calculated reaction energies (gas phase, no zero-point energy; products apart; ±0.6 kcal/mol)

Reactant: CCC(C)C(F)=C=N
Product: CC[C@@H]1C[C@]1(F)C=N
Reaction energy: -7 kcal/mol

Reactant: CCC(C)C(F)=C=N
Product: C[C@@H]1[C@@H](C)C1(F)C=N
Reaction energy: -9 kcal/mol

Reactant: CCC(C)C(F)=C=N
Product: C[C@@H]1[NH2+][C-]=C(F)[C@H]1C
Reaction energy: 29 kcal/mol

Reactant: CCC(C)C(F)=C=N
Product: CC[C@@H](C)[C@]1(F)C=N1
Reaction energy: 3 kcal/mol

Reactant: CCC(C)C(F)=C=N
Product: C/C=C/C.NC#CF
Reaction energy: 48 kcal/mol

Reactant: CCC(C)C(F)=C=N
Product: C.CC/C=C(\F)C#N
Reaction energy: -11 kcal/mol